Calculated reactions, lowest barriers found (gas phase, no zero-point energy; products apart)

{"reactant": "CO/C=C(/C)OCSO", "reactions_kcal_mol": [{"product": "COCC1(C)OCSO1", "barrier": 41.8, "reaction_energy": -13.2, "error": 0.6}, {"product": "CO/C=C(/C)OC=S.O", "barrier": 57.6, "reaction_energy": -8.7, "error": 0.6, "type": "loss of water"}, {"product": "C=C=COC.OCSO", "barrier": 78.6, "reaction_energy": 30.7, "error": 0.6}]}

* * *

{"reactant": "C/C=C(/CC)C(N)(O)C(=O)S", "reactions_kcal_mol": [{"product": "C/C=C(/CC)C(N)(O)C(O)=S", "barrier": 35.5, "reaction_energy": 3.7, "error": 0.8, "type": "[1,3] hydrogen shift"}, {"product": "C/C=C(/CC)C(=O)C(=O)S.N", "barrier": 36.7, "reaction_energy": 7.7, "error": 0.8, "type": "loss of ammonia"}, {"product": "CCC(CC)=C(N)O.O=C=S", "barrier": 37.0, "reaction_energy": -10.6, "error": 0.8}, {"product": "C=C/C(CC)=C(/N)O.O=CS", "barrier": 53.2, "reaction_energy": 20.2, "error": 0.8}, {"product": "C=C[C-](CC)C([NH3+])(O)C(=O)S", "barrier": 55.7, "reaction_energy": 55.4, "error": 0.8, "type": "[1,5] hydrogen shift"}, {"product": "C/C=C1\\[C@@H](C)[C@@](O)(S)[C@@]1(N)O", "barrier": 69.6, "reaction_energy": 13.1, "error": 2.1}]}

* * *

{"reactant": "CSC[C@@]1(N)N=C(F)[C@@H]1Cl", "reactions_kcal_mol": [{"product": "CSC/C(N)=N\\C(F)=C/Cl", "barrier": 26.4, "reaction_energy": -10.5, "error": 0.7, "type": "ring opening"}, {"product": "CSC/C(N)=N/C(F)=C/Cl", "barrier": 33.6, "reaction_energy": -11.3, "error": 0.7, "type": "ring opening"}, {"product": "CSCC(=N)C(Cl)C(=N)F", "barrier": 38.7, "reaction_energy": -11.2, "error": 0.7}, {"product": "CS/C=C(/N)C(Cl)C(=N)F", "barrier": 42.6, "reaction_energy": -9.2, "error": 0.7}, {"product": "CS[C@@]1(N)CN=C(F)[C@@H]1Cl", "barrier": 57.5, "reaction_energy": -16.9, "error": 0.8}]}

* * *

{"reactant": "C=C(BS)C(C)CC", "reactions_kcal_mol": [{"product": "CC[C@@H](C)[C@]1(C)BS1", "barrier": 46.1, "reaction_energy": 7.5, "error": 0.6}, {"product": "C/C=C(\\C)BS.C=C", "barrier": 55.1, "reaction_energy": 23.2, "error": 2.1, "type": "loss of ethylene"}, {"product": "CC[C@@H](C)[C@H]1CB1S", "barrier": 57.5, "reaction_energy": 13.6, "error": 0.6}, {"product": "C=CC(C)CCBS", "barrier": 61.5, "reaction_energy": 3.7, "error": 0.6}, {"product": "C[C@@H]1CCC[C@@H]1BS", "barrier": 88.5, "reaction_energy": -11.0, "error": 0.6}]}